Computed reactions, easiest found (gas phase, electronic energies; relative to separate molecules; products apart, ions in contact; closed-shell steps only; from a machine-learned potential, ±0.6 kcal/mol)

# C/C=C\N.CSC#CBr
1. C=CC(N)/C(=C/Br)SC; ΔE = -38.7 kcal/mol, barrier 28.7 kcal/mol


# CC1=CO[C@H]1[C@@](C)(O)P
1. C/C(C=O)=C/C(C)(O)P; ΔE = -20.1 kcal/mol, barrier 30.3 kcal/mol
2. C/C(C=O)=C\C(C)(O)P; ΔE = -21.8 kcal/mol, barrier 32.2 kcal/mol
3. CC(O)=P.CC1=COC1; ΔE = +20.9 kcal/mol, barrier 50.8 kcal/mol
4. CC(=P)C1OC=C1C.O; ΔE = +11.8 kcal/mol, barrier 52.2 kcal/mol
5. CC(=O)P.CC1=COC1; ΔE = +16.6 kcal/mol, barrier 53.9 kcal/mol
6. C[C@H]1C=[O+][C-]1[C@@](C)(O)P; ΔE = +46.3 kcal/mol, barrier 65.1 kcal/mol
7. C=C(O)P.CC1=COC1; ΔE = +27.7 kcal/mol, barrier 66.9 kcal/mol
8. C[C@H]1[C]O[C@H]1[C@@](C)(O)P; ΔE = +40.8 kcal/mol, barrier 67.2 kcal/mol
9. CC(=O)C1OC=C1C.P; ΔE = +11.8 kcal/mol, barrier 77.7 kcal/mol


# C/C=C/[C@H](C)N(C)[C@@H](C)Cl
1. C/C=C/CC.C/N=C(/C)Cl; ΔE = +11.2 kcal/mol, barrier 59.0 kcal/mol
2. C/C=C/CC.C=NC(C)Cl; ΔE = +17.8 kcal/mol, barrier 61.4 kcal/mol
3. C=C[NH+](C)C(C)/C=C/C.[Cl-]; ΔE = +33.6 kcal/mol, barrier 71.3 kcal/mol
4. CC[C@@H]1C[C@@H](Cl)N(C)[C@H]1C; ΔE = -15.3 kcal/mol, barrier 94.9 kcal/mol
5. C[C@@H]1C[C@H](C)N([C@@H](C)Cl)C1; ΔE = -16.6 kcal/mol, barrier 109.3 kcal/mol


# O=C1[C@H]2C[C@@]12SCF
1. C=CC([O-])=C=[S+]CF; ΔE = +19.1 kcal/mol, barrier 36.3 kcal/mol
2. C=C(C=C=O)SCF; ΔE = -22.2 kcal/mol, barrier 46.0 kcal/mol
3. FCOC1=CCC1=S; ΔE = -10.7 kcal/mol, barrier 55.8 kcal/mol
4. OC1=C2CC12SCF; ΔE = +33.7 kcal/mol, barrier 84.2 kcal/mol